Isomers, calculated energies in kJ/mol (electronic energies, gas phase; best shapes found; ±3 kJ/mol)

CC(=O)O/N=C/C(N)=O < CC(=O)O/N=C/C(=N)O < C=C(O)O/N=C/C(N)=O < CC(=O)ON=C=C(N)O
0, 58, 103, 189

C[C@@]1(O)NC(=O)C[C@@H]1F < CC(=O)C(F)CC(N)=O < C[C@@]1(O)OC(=N)C[C@H]1F < C[C@@]1(O)OC(=N)C[C@@H]1F < CC(=O)C(F)CC(=N)O < C[C@@]1(O)OC(N)=C[C@@H]1F < C=C1O[C@@](N)(O)C[C@@H]1F < CC1=C(F)CC(N)(O)O1
0, 23, 58, 61, 77, 83, 109, 118